Calculated reactions, lowest barriers found (electronic energies, gas phase; relative to separate molecules; machine-learned potential, ±0.9 kcal/mol)

reaction, barrier, reaction energy (kcal/mol)
[N-]=[N+]=CC=O.c1c[nH]cn1 >> O=C[C@H]1N=N[C@@H]2NC=N[C@H]12  28.9  -10.5
[N-]=[N+]=CC=O.c1c[nH]cn1 >> O=C[C@H]1N=N[C@H]2NC=N[C@@H]12  29.5  -9.2
[N-]=[N+]=CC=O.c1c[nH]cn1 >> [N-]=[N+]=CC(O)C1N=CC=N1  30.4  8.7
[N-]=[N+]=COC(F)(F)F.c1c[nH]cn1 >> FC(F)(F)O[C@H]1N=N[C@H]2N=CN[C@H]21  17.2  -26.4
[N-]=[N+]=COC(F)(F)F.c1c[nH]cn1 >> FC(F)(F)O[C@H]1N=N[C@H]2NC=N[C@H]21  20.5  -26.9
[N-]=[N+]=COC(F)(F)F.c1c[nH]cn1 >> FC(F)(F)O[C@H]1N=NN2C=CN[C@@H]12  22.2  -4.5
[N-]=[N+]=COC(F)(F)F.c1c[nH]cn1 >> FC(F)(F)O/C=N/N1[C@H]2N=CN[C@H]21  30.1  0.8
C=CC(=C)C.CC(=O)NC=[N+]=[N-] >> C=C(C)[C@H]1C[C@H](NC(C)=O)N=N1  10.9  -40.8